Loss of water, calculated reaction energy and barrier (gas phase, electronic energies; products apart; closed-shell steps only)

reaction energy, barrier in eV
CC(C)C(O)(O)CS → CC(C)/C(O)=C/S.O: 0.69 ± 0.02, 3.02 ± 0.03
CNC1(C#CF)CN1O → CNC1(C#CF)C=N1.O: -0.57 ± 0.03, 2.73 ± 0.03
C=CCC(O)(O)CC(=C)C → C=CCC(=O)CC(=C)C.O: 0.49 ± 0.02, 2.11 ± 0.02
COCC(O)O → CO/C=C\O.O: 0.74 ± 0.01, 3.00 ± 0.01
CC(=O)CC(C)(O)O → C=C(O)CC(C)=O.O: 0.92 ± 0.01, 3.17 ± 0.01
OC(O)CC(F)F → O.O=CCC(F)F: 0.57 ± 0.02, 2.12 ± 0.02
OC(O)(CC(F)(F)F)c1cccs1 → O.O/C(=C\C(F)(F)F)c1cccs1: 0.67 ± 0.04, 2.81 ± 0.04
CC(O)(O)c1ccccc1 → CC(=O)c1ccccc1.O: 0.24 ± 0.02, 1.91 ± 0.02
C=CC(C)(O)O → C=C=C(C)O.O: 1.37 ± 0.01, 3.32 ± 0.01
C#CC1(N)CN1O → C#CC1(N)C=N1.O: -0.59 ± 0.02, 2.80 ± 0.02